[1,3] shift of a group, calculated reaction energy and barrier (gas phase, no zero-point energy; closed-shell steps only)

reaction energy, barrier in kcal/mol
O=NPC=S | O=NSC=P | -6.4 ± 2.0 | 7.7 ± 2.1
CC1=C(C(F)=S)CCO1 | CC(=O)C1(C(F)=S)CC1 | 11.7 ± 0.6 | 69.6 ± 2.1
C/N=C(/OCN)C(=O)Br | CN(CN)C(=O)C(=O)Br | -14.0 ± 0.6 | 34.5 ± 0.7
CON(C(=S)Cl)C(F)=C=S | COC(=S)/C(F)=N\C(=S)Cl | -63.2 ± 0.7 | 43.1 ± 2.1
CC(C)N(O)C(=N)O | CC(C)N/C(O)=N/O | -3.7 ± 0.6 | 76.0 ± 0.6
CO/C(O)=C(/Cl)C(C)CO | C[C@@H](CO)[C@](C)(Cl)C(=O)O | -34.3 ± 0.7 | 51.6 ± 2.1
C#CC(=C)Br | C=C=C=CBr | 7.2 ± 0.3 | 61.6 ± 0.4
C=C=C=C(C)OC=O | C=C=C(C=O)C(C)=O | -16.6 ± 0.3 | 38.9 ± 0.4
N/C(=C\O)CBr | C=C(N)C(O)Br | -0.1 ± 0.4 | 34.2 ± 0.5
CB/C(=C\SC)CC | CBC(C)(C=S)CC | 3.7 ± 0.6 | 68.8 ± 0.6
O=N[C@@]1(S)C[C@H]1F | FC1CON=C1S | -34.2 ± 0.5 | 29.7 ± 2.1
OCC1=CNC1(F)Cl | OCC1=C(F)NC1Cl | -0.7 ± 0.6 | 48.8 ± 0.6
COC1(F)N=CCB(C)S1 | COC1=NC(F)CB(C)S1 | -8.4 ± 0.7 | 50.7 ± 0.7